Lowest calculated barriers found (gas phase, no zero-point energy; products apart; closed-shell steps only; from a machine-learned potential)

From NCC1C=CCC1

| product | barrier (kcal/mol) | reaction energy (kcal/mol) | kind |
|---|---|---|---|
| C1=CCCC1.C=N | 54.1 ± 0.5 | 22.9 ± 0.5 |  |
| C1C[C@H]2CN[C@H]2C1 | 78.1 ± 0.5 | 7.3 ± 0.5 |  |
| C1C[C@H]2C[C@@H]1CN2 | 100.1 ± 0.5 | -5.9 ± 0.5 |  |
| NC1CC=CCC1 | 115.2 ± 0.5 | -6.0 ± 0.5 |  |

From OB(O)C1C=CCC1

| product | barrier (kcal/mol) | reaction energy (kcal/mol) | kind |
|---|---|---|---|
| C1=CCC=C1.OBO | 57.7 ± 0.6 | 25.5 ± 0.6 |  |
| C1=CCCC1.O=BO | 66.9 ± 0.6 | 23.0 ± 0.6 |  |
| OB1O[C@H]2CC[C@@H]1C2 | 76.5 ± 0.6 | -2.6 ± 0.6 |  |
| C=CC(C=C)B(O)O | 91.2 ± 2.1 | 17.0 ± 0.6 |  |

From CN(O)C(C)(N)N

| product | barrier (kcal/mol) | reaction energy (kcal/mol) | kind |
|---|---|---|---|
| CC(=[NH2+])N(C)[O-].N | 36.1 ± 0.5 | 9.4 ± 0.5 | loss of ammonia |
| C=NC(C)(N)N.O | 61.6 ± 0.5 | -19.6 ± 0.5 | loss of water |
| C=C(N)N.CNO | 69.1 ± 0.5 | 21.4 ± 0.5 |  |
| C=C(N)N(C)O.N | 70.8 ± 0.5 | 19.4 ± 0.5 | loss of ammonia |

From C=CC1=CCCC1C1CC1

| product | barrier (kcal/mol) | reaction energy (kcal/mol) | kind |
|---|---|---|---|
| C=C[C@]12[C@@H]3CC[C@H]1[C@H]2CC3 | 69.0 ± 2.0 | -11.8 ± 0.4 |  |
| C=CCC1CCC=C1C=C | 70.3 ± 2.1 | -6.2 ± 0.4 |  |
| C1=CC1.C=CC1=CCCC1 | 72.2 ± 0.4 | 50.9 ± 0.4 |  |
| C/C=C1\C=CCC1C1CC1 | 85.4 ± 0.4 | -1.8 ± 0.4 | [1,5] hydrogen shift |